Calculated barriers (gas phase, electronic energies; machine-learned potential, ±0.7 kcal/mol)

CC(C)[B:3](C)[CH2:2][CH3:1]>>CC(C)[BH:3]C.[CH2:1]=[CH2:2]
broken C1–H4, C2–B3; formed B3–H4
barrier 34.8 kcal/mol

C[CH2:1][B:2](C)[CH:3](C)C>>C[CH2:1][C:3](C)(C)[BH:2]C
broken C1–B2, C3–H4; formed C1–C3, B2–H4
barrier 48.5 kcal/mol

C[CH2:1][B:2](C)[CH:3](C)C>>C/[CH:1]=[B:2]/C.C[CH2:3]C
broken C1–H4, B2–C3; formed C3–H4
barrier 64.2 kcal/mol

CC[B:1]([CH3:2])[CH:3](C)C>>CC[BH:1][CH2:2][CH:3](C)C
broken B1–C3, C2–H4; formed B1–H4, C2–C3
barrier 68.9 kcal/mol


FC(/N=C/[CH3:1])=N/C#[N:2]>>F/C(N=C=[NH:2])=N/C=[CH2:1]
broken C1–H3; formed N2–H3
barrier 41.9 kcal/mol

N#C/N=C(F)\[N:2]=C\[CH3:1]>>N#C/N=C(/F)[NH:2]C=[CH2:1]
broken C1–H3; formed N2–H3
barrier 69.3 kcal/mol


CC1=C[SiH2][C:1]([OH:2])([CH2:3]C=[O:4])O1>>C(=[CH2:3])[OH:4].CC1=C[SiH2][C:1](=[O:2])O1
broken C1–C3, O2–H5; formed O4–H5
barrier 32.4 kcal/mol

CC1=[CH:1][SiH2][C:2](CC=O)([OH:3])[O:4]1>>CC([CH2:1][SiH2][C:2](CC=O)=[O:3])=[O:4]
broken C2–O4, O3–H5; formed C1–H5
barrier 35.0 kcal/mol

CC1=C[SiH2][C:1](CC=O)([OH:2])[O:3]1>>C/C(=C/[SiH2][C:1](CC=O)=[O:2])[OH:3]
broken C1–O3, O2–H4; formed O3–H4
barrier 45.7 kcal/mol

CC1=[CH:1][SiH2][C:2](O)(CC=O)[O:3]1>>CC([C@@H:1]1[SiH2][C@:2]1(O)CC=O)=[O:3]
broken C2–O3; formed C1–C2
barrier 49.0 kcal/mol

CC1=[CH:1][SiH2][C:2](O)([CH2:3]C=O)[O:4]1>>CC([CH2:1][SiH2]/[C:2](O)=[CH:3]/C=O)=[O:4]
broken C2–O4, C3–H5; formed C1–H5
barrier 54.2 kcal/mol

OC1(C[CH:3]=[O:4])OC([CH3:1])=[CH:2][SiH2]1>>O[C@]12C[CH2:3][O:4][C@H:2]([SiH2]1)C(=[CH2:1])O2
broken C1–H5; formed C2–O4, C3–H5
barrier 68.6 kcal/mol


C=C1N=C[C:1](CSCO)([Cl:2])N1>>C=C1N=C[C:1](CSCO)=[NH+]1.[Cl-:2]
broken C1–Cl2
barrier 12.7 kcal/mol

C=C1N=CC(Cl)([CH2:1][S:2][CH2:3]O)N1>>C=C1N=CC(Cl)([CH:1]=[S:2])N1.O[CH3:3]
broken C1–H4, S2–C3; formed C3–H4
barrier 69.0 kcal/mol

OCS[CH2:5][C:3]1([Cl:4])NC(=[CH2:1])N=[CH:2]1>>OCS/[CH:5]=[C:3]1\NC([CH3:1])=N[CH:2]1[Cl:4]
broken C3–Cl4, C5–H6; formed C1–H6, C2–Cl4
barrier 74.9 kcal/mol

OCSCC1(Cl)C=NC(=[CH2:1])[NH:2]1>>OCSCC1(Cl)C=NC([CH3:1])=[N:2]1
broken N2–H3; formed C1–H3
barrier 80.1 kcal/mol


CC(/C(C)=C(/C(N)=O)[OH:2])=[S:1]>>C/C(C(C(N)=O)=[O:2])=C(\C)[SH:1]
broken O2–H3; formed S1–H3
barrier 5.2 kcal/mol

CC(=S)/C(=C(\O)C(N)=[O:2])[CH3:1]>>CC(=S)C(/C(O)=C(/N)[OH:2])=[CH2:1]
broken C1–H3; formed O2–H3
barrier 43.9 kcal/mol

CC(=S)/C(C)=C(\O)C([NH2:1])=[O:2]>>CC(=S)/C(C)=C(\O)C(=[NH:1])[OH:2]
broken N1–H3; formed O2–H3
barrier 52.9 kcal/mol


CO[C:2](=C=C(C)[NH2:3])[O:1]C>>CO[C:2]#CC(C)=[NH:3].C[OH:1]
broken O1–C2, N3–H4; formed O1–H4
barrier 46.2 kcal/mol

COC(OC)=[C:1]=C(C)[NH2:2]>>COC(OC)=[CH:1]C(C)=[NH:2]
broken N2–H3; formed C1–H3
barrier 49.6 kcal/mol

CO[C:3](=C=[C:4](C)N)[O:2][CH3:1]>>CO[C:3]#C[CH:4](C)N.[CH2:1]=[O:2]
broken C1–H5, O2–C3; formed C4–H5
barrier 55.7 kcal/mol

COC(=C=C([CH3:1])[NH2:2])OC>>COC(=[C-]C(=[CH2:1])[NH3+:2])OC
broken C1–H3; formed N2–H3
barrier 76.2 kcal/mol

COC(=C=[C:1]([CH3:2])[NH2:3])OC>>COC(=C=[C:1]=[NH:3])OC.[CH4:2]
broken C1–C2, N3–H4; formed C2–H4
barrier 101.5 kcal/mol